Computed reactions and their energies (gas phase, electronic energies; products apart; from a machine-learned potential)

# C=C1[C@H]2O[C@@]12N=O

| product | reaction energy (kcal/mol) |
|---|---|
| C=C(C#[N+][O-])C=O | -74.0 ± 0.5 |
| C=C=CC(=O)N=O | -53.8 ± 2.1 |
| C=C=C(C=O)N=O | -50.7 ± 0.5 |

* * *

# C=C=C(F)SC(=O)OC=C

| product | reaction energy (kcal/mol) |
|---|---|
| C=COC(=S)OCC#CF | 29.2 ± 0.7 |
| C#C.C=C=C(F)SC(=O)O | 29.5 ± 0.7 |
| C=C=C(F)SC(=O)CC=O | -3.6 ± 0.7 |
| C#CC(F)=S.C=COC=O | 21.6 ± 0.7 |
| C=C=C(F)S[C]O.C=C=O | 64.6 ± 0.7 |